Loss of carbon monoxide: 11 computed examples (electronic energies, gas phase; products apart; closed-shell steps only; ±0.6 kcal/mol)

(barrier, reaction energy; kcal/mol)
CCCC(=O)SC=O → CCCC(O)=S.[C-]#[O+]: 26, 4
O=C1[C@@H]2NO[C@H]1N2 → N=CNC=O.[C-]#[O+]: 27, -78
C#C[C@@]12N[C@]1(C)C(=O)O2 → C#CC(=O)C(C)=N.[C-]#[O+]: 42, -20
O=C1N[C@@H]2C[C@]12O → C=C(O)C=N.[C-]#[O+]: 54, -16
CCOC(C)(CN)C(=S)C=O → CCOC(C)([C]S)CN.[C-]#[O+]: 59, 47
CNC(C)(S)C(=O)C=O → CNC(C)(S)[C]O.[C-]#[O+]: 62, 45
O=COC/C=C/[SiH3] → OC/C=C/[SiH3].[C-]#[O+]: 71, 12
C=CC#CC=O → C#CC=C.[C-]#[O+]: 73, 0
NCC[C@@]1(F)CC=C[C@H]1C=O → NCCC1(F)CC=CC1.[C-]#[O+]: 78, -1
O=C(F)C1C=CCC1 → FC1C=CCC1.[C-]#[O+]: 84, 18
CCOC(=O)C(C)(C)F → CCOC(C)(C)F.[C-]#[O+]: 102, 14